Easiest reactions found, calculated (gas phase, no zero-point energy; products apart; closed-shell steps only; from a machine-learned potential)

C[C@H](C(C)(C)S)[C@](C)(N)F
1. CC(=N)C(C)C(C)(C)S.F; activation energy 158 ± 3 kJ/mol; ΔE 47 ± 3 kJ/mol
2. CC(C)=S.CCC(C)(N)F; activation energy 345 ± 3 kJ/mol; ΔE 53 ± 3 kJ/mol

C=C([C@H](C)N)[C@H](F)CN
1. C/C(=C\F)C(C)N.C=N; activation energy 221 ± 3 kJ/mol; ΔE 96 ± 3 kJ/mol
2. C=C(/C=C\N)C(C)N.F; activation energy 259 ± 3 kJ/mol; ΔE 16 ± 3 kJ/mol
3. C=CC(F)CN.CC=N; activation energy 443 ± 3 kJ/mol; ΔE 83 ± 3 kJ/mol

S=C(Cl)[C@]12C[C@H]1P2
1. S/C(Cl)=C1/CC=P1; activation energy 115 ± 2 kJ/mol; ΔE -46 ± 2 kJ/mol
2. S=C=C1CC1PCl; activation energy 154 ± 2 kJ/mol; ΔE -38 ± 2 kJ/mol
3. ClC1=C2PC2CS1; activation energy 157 ± 2 kJ/mol; ΔE -7 ± 2 kJ/mol
4. C=CPC1=C(Cl)S1; activation energy 200 ± 2 kJ/mol; ΔE 90 ± 2 kJ/mol
5. PC1C=C1C(=S)Cl; activation energy 277 ± 9 kJ/mol; ΔE 90 ± 2 kJ/mol

C=C(C)N(C)CCC
1. C=CC.CN=C(C)C; activation energy 233 ± 3 kJ/mol; ΔE 63 ± 2 kJ/mol
2. C=C(C)NC.C=CC; activation energy 335 ± 2 kJ/mol; ΔE 73 ± 2 kJ/mol
3. C.C=CN(C)C(=C)C; activation energy 407 ± 9 kJ/mol; ΔE 66 ± 2 kJ/mol